Computed reactions and their energies (gas phase, electronic energies; products apart; closed-shell steps only; machine-learned potential, ±2 kJ/mol)

# CN(C=O)CP(C)C
- C/N=C/OCP(C)C: energy change 77 kJ/mol
- CN1CP(C)CC1O: energy change 34 kJ/mol
- CNCP(C)C.[C-]#[O+]: energy change 75 kJ/mol
- CN=C=O.CP(C)C: energy change 33 kJ/mol
- C/N=C\P(C)C.C=O: energy change 181 kJ/mol
- CC1OP(C)CN1C: energy change 1 kJ/mol